Isomers, calculated energies in kcal/mol (gas phase, electronic energies; best shapes found; machine-learned potential)

O=COC1CCSC1 < C[C@H]1SC[C@H]1OC=O < C=CC(CS)OC=O < C/C=C/CSOC=O
0.0, 13.6 ± 0.6, 20.5 ± 0.6, 29.2 ± 0.6

---

C=C1NC(C)(F)C1=C < C=C1N2[C@]1(C)[C@@]2(C)F < CC1(F)NC2=C1CC2
0.0, 24.8 ± 0.6, 47.5 ± 0.6

---

O=C1COC(=O)C1 < O=C1COCC1=O < O=CC1OCC1=O < O=C1COC12CO2 < OC1=COC12CO2 < C1O[C@]12O[C@H]1O[C@H]12
0.0, 29.2 ± 0.3, 43.6 ± 0.3, 59.4 ± 0.3, 80.0 ± 0.3, 87.9 ± 0.3

---

C/C(CN)=C(\Cl)C=O < C/C(CN)=C(/Cl)C=O < C=C(CN)/C(Cl)=C\O < NCC1=C(Cl)C(O)C1
0.0, 1.4 ± 0.6, 2.8 ± 0.6, 16.6 ± 0.6